Isomers, calculated energies in kcal/mol (gas phase, electronic energies; best shapes found; ±0.6 kcal/mol)

| isomer | energy |
|---|---|
| CC1=C[C@H]2CCC[C@H]2O1 | 0.0 |
| CC(=O)[C@@H]1[C@H]2CCC[C@H]21 | 5.3 |
| C/C(O)=C/C1=CCCC1 | 7.5 |
| C/C(O)=C\C1C=CCC1 | 14.6 |
| C=C(O)[C@@H]1[C@H]2CCC[C@H]21 | 20.9 |

---

| isomer | energy |
|---|---|
| CCO/C(C)=C(\S)C#N | 0.0 |
| CCOC(C)C(=S)C#N | 6.2 |
| C=CO[C@H](C)[C@@H](S)C#N | 7.4 |

---

| isomer | energy |
|---|---|
| CNB[C@H]1C(=O)CC[C@@H]1F | 0.0 |
| CC[C@H](F)[C@H]1BN(C)C1=O | 12.3 |
| CC[C@H](F)[C@@H]1BN(C)C1=O | 12.5 |
| CCC(F)C(BNC)=C=O | 13.1 |
| CNB[C@H]1C(=O)[C@@H](C)[C@H]1F | 20.2 |
| CC[C@H](F)[C@]1(C=O)BN1C | 48.6 |

---

| isomer | energy |
|---|---|
| C=C(C)/C(=C\C)C(C)C | 0.0 |
| C=CC(=C(C)C)C(C)C | 2.1 |
| CC1=C(C(C)C)C(C)C1 | 3.4 |

---

| isomer | energy |
|---|---|
| CNC(=O)CP(O)C=P | 0.0 |
| C/N=C1\CP(O)C(P)O1 | 13.9 |
| C/N=C(/O)CP(O)C=P | 15.5 |
| C/[NH+]=C1\CP([O-])C(P)O1 | 26.8 |
| C/N=C(\C)OC(P)P=O | 36.7 |
| C/N=C1\C[PH]2(O)PC2O1 | 45.6 |

---

| isomer | energy |
|---|---|
| O=C(OCNO)C(O)O | 0.0 |
| O=C(ONCO)C(O)O | 0.3 |
| OC(O)C1(O)OCNO1 | 3.0 |